Addition: 25 computed examples (gas phase, no zero-point energy; relative to separate molecules; closed-shell steps only; machine-learned potential)

(barrier; kcal/mol)
- Nc1ccc(C2=CCC2)cc1.P → Nc1ccc([C@@H]2CC[C@H]2P)cc1: 47.7 ± 0.8
- CC#CC1=CCC1.[N-]=[N+]=N → CC#CC1(N=[N+]=[N-])CCC1: 25.1 ± 0.7
- FC1=CCC1.Nc1ccccc1 → N=C1C=CC=CC1C1(F)CCC1: 42.2 ± 0.9
- CC/C=C\C=N.CC1N=C1C=O → CC/C=C\C=N\[C@@H](O)C1=N[C@H]1C: 26.4 ± 0.8
- Br.CC(=O)CC1=CCC1 → CC(=O)C[C@@H]1CC[C@H]1Br: 29.2 ± 0.6
- C1=C(c2ccccc2)CC1.S → SC1C=CC(C2=CCC2)=CC1: 58.2 ± 0.8
- C#CCC1=CCC1.F → F/C=C/CC1=CCC1: 53.1 ± 0.6
- C#N.ClC1=CCC1 → N=CC1CC=C1Cl: 36.2 ± 0.5
- C1=CCC1.c1ccoc1 → C1=C[C@@H]([C@@H]2C=CC2)OC1: 66.6 ± 0.4
- C1=C(c2ccncc2)CC1.CS → CSC1C=NC=CC1=C1CCC1: 37.5 ± 2.2
- BO.C=C(C)C1=CCC1 → CC(C)=C1CCC1BO: 52.8 ± 0.6
- Br.C#CCC1=CCC1 → Br/C=C/CC1=CCC1: 41.9 ± 0.6
- Clc1ccc(C2=CCC2)cc1.O=CO → O=COC1(C2=CCC2)C=CC(Cl)=CC1: 52.4 ± 1.0
- C=COC.CC(=O)CC1=CCC1 → CO/C=C\[C@@H]1CC[C@H]1CC(C)=O: 93.1 ± 0.6
- FC1=CCC1.S → F[C@@H]1CC[C@H]1S: 52.1 ± 0.5
- C#N.FC1=CCC1 → C=NC1CC=C1F: 46.8 ± 0.5
- C=CN(C)C.CS(=O)C1=CCC1 → CC(N(C)C)C1(S(C)=O)C=CC1: 37.8 ± 0.8
- C=COC.O=C(O)CC1=CCC1 → CO[C@@H](C)[C@H]1CC=C1CC(=O)O: 36.9 ± 0.5
- OC1=CCC1.Oc1ccccc1 → O=C1CC[C@@H]1[C@H]1C=CC(O)=CC1: 44.5 ± 0.5
- Br.C1=C(c2ccncc2)CC1 → Br[C@@H]1CC[C@H]1c1ccncc1: 34.6 ± 0.8
- CN(C)C1=CCC1.O → CN(C)C1(O)CCC1: 34.1 ± 0.6
- C#N.COC1=CCC1 → COC1=CCC1C=N: 34.5 ± 0.6
- Br.N#CC1=CCC1 → N#C[C@@H]1CC[C@H]1Br: 38.5 ± 0.5
- C1=CCC=C1.CC(=O)C1=CCC1 → CC(OC1C=CC=C1)C1=CCC1: 51.5 ± 0.6
- NC1=CCC1.c1c[nH]cn1 → [NH3+][C-]1CC[C@@H]1[C@H]1C=NC=N1: 61.2 ± 0.7